Calculated reactions, lowest barriers found (gas phase, electronic energies; products apart; machine-learned potential)

# COC(=O)/C(C)=C/CC(C)=O

| product | barrier (kcal/mol) | reaction energy (kcal/mol) | kind |
|---|---|---|---|
| C=C(C(=O)OC)[C@H]1C[C@@]1(C)O | 44.9 ± 0.4 | 22.6 ± 0.4 |  |
| COC(=O)[C@]1(C)C=C[C@H](C)O1 | 76.1 ± 2.0 | 5.9 ± 0.4 |  |
| COC(=O)[C@]1(C)C=C[C@@H](C)O1 | 78.3 ± 2.0 | 5.5 ± 0.4 |  |
| CO/C(O)=C1/CC1CC(C)=O | 84.7 ± 0.5 | 46.6 ± 0.5 |  |
| C/C=C(\C)C(=O)OC.C=C=O | 88.5 ± 0.4 | 26.6 ± 0.5 | loss of ketene |